Calculated barriers for different R in [R]CC(=O)C=C with phosphaethene (addition) (gas phase, electronic energies; relative to separate molecules; lowest routes found; machine-learned potential, ±0.6 kcal/mol)

R = 2-hydroxyethyl: C=CC(=O)CCCO.C=P → C=PC(C)C(=O)CCCO

R,barrier / kcal/mol,reaction energy / kcal/mol
chloro,30,-30
chloromethyl,30,-30
2-hydroxyethyl,31,-28
bromo,31,-30
fluoro,33,-29